Easiest reactions found, calculated (gas phase, no zero-point energy; reactants and products apart; closed-shell steps only)

# CCC1(C)CC=CC1

| product | barrier (kcal/mol) | reaction energy (kcal/mol) |
|---|---|---|
| CCC1(C)C=CC=C1.[H][H] | 66.1 ± 0.3 | 32.3 ± 0.3 |
| C[C@@H]1[C@H]2CC[C@]1(C)C2 | 73.8 ± 2.0 | 9.6 ± 0.3 |
| C.CCC1=CC=CC1 | 90.7 ± 2.0 | 14.7 ± 0.3 |
| C/C=C\C/C(C)=C/C | 106.3 ± 0.4 | 15.7 ± 0.3 |

* * *

# C=C(O)C(=C)C(C)(F)CC

| product | barrier (kcal/mol) | reaction energy (kcal/mol) |
|---|---|---|
| CCC(C)(F)C1=C(O)CC1 | 42.4 ± 0.7 | 1.7 ± 0.7 |
| CC[C@@](C)(F)[C@@]1(C)CC1=O | 54.6 ± 0.7 | 10.0 ± 0.7 |
| C=C(O)C(=C)C(=C)CC.F | 58.1 ± 0.7 | 14.2 ± 0.7 |
| C=C.C=C(O)/C(C)=C(\C)F | 60.0 ± 0.7 | 25.5 ± 0.7 |
| C=C1O[C@@]1(C)[C@@](C)(F)CC | 66.0 ± 0.7 | 16.9 ± 0.7 |
| C=C1[C@@](C)(O)[C@H](C)[C@]1(C)F | 69.7 ± 2.1 | 4.2 ± 0.7 |
| C#CC(=C)C(C)(F)CC.O | 82.6 ± 0.7 | 28.7 ± 0.7 |

* * *

# CS[C@@](C)(SS)[C@](C)(S)Cl

| product | barrier (kcal/mol) | reaction energy (kcal/mol) |
|---|---|---|
| CSC(C)(S[S-])C(C)=[SH+].Cl | 38.3 ± 0.8 | 39.9 ± 2.1 |
| CSC(C)(SS)C(C)=S.Cl | 40.0 ± 0.7 | 8.8 ± 0.7 |
| C=C(S)C(C)(SC)SS.Cl | 41.6 ± 0.7 | 13.5 ± 0.7 |
| CSC(C)([SH]=S)C(C)(S)Cl | 45.4 ± 0.7 | 19.9 ± 0.7 |
| CSS[C@@](C)(S)[C@](C)(S)Cl | 50.4 ± 0.7 | -0.9 ± 0.7 |
| CS[C@](C)(S)[C@](C)(Cl)SS | 57.1 ± 2.1 | 0.9 ± 0.7 |
| C=C(Cl)C(C)(SC)SS.S | 65.7 ± 2.2 | 18.6 ± 0.7 |
| CC(=S)Cl.CSC(C)SS | 76.8 ± 0.7 | 13.7 ± 0.7 |

* * *

# C#COC=C=O

| product | barrier (kcal/mol) | reaction energy (kcal/mol) |
|---|---|---|
| O=C1C=[C-][O+]=C1 | 24.9 ± 2.0 | 7.8 ± 2.0 |

* * *

# CC(C)CO/C=C/F

| product | barrier (kcal/mol) | reaction energy (kcal/mol) |
|---|---|---|
| C=C(C)C.O=CCF | 49.0 ± 0.6 | 4.7 ± 0.6 |
| C=C(C)C.O/C=C/F | 70.0 ± 0.6 | 15.0 ± 0.6 |
| CC(C)CC(F)C=O | 73.4 ± 2.1 | -20.8 ± 0.6 |
| C#COCC(C)C.F | 82.0 ± 0.6 | 29.6 ± 0.6 |
| C[C@@H]1CO[C@@H](CF)C1 | 96.2 ± 0.6 | -19.5 ± 0.6 |

* * *

# C1SC2NN12

| product | barrier (kcal/mol) | reaction energy (kcal/mol) |
|---|---|---|
| C=NNC=S | 30.5 ± 0.3 | -33.8 ± 0.3 |
| C1=[NH+][N-]CS1 | 34.0 ± 2.0 | -16.3 ± 0.4 |
| SCN1C=N1 | 45.5 ± 0.4 | 7.8 ± 0.4 |

* * *

# C=CC1COC1=N

| product | barrier (kcal/mol) | reaction energy (kcal/mol) |
|---|---|---|
| C/C=C/COC#N | 49.7 ± 0.5 | -0.2 ± 0.5 |
| C=CC=C.N=C=O | 52.9 ± 0.5 | -9.1 ± 0.5 |
| C=CC=C=N.C=O | 62.1 ± 0.5 | 28.6 ± 0.5 |
| C=CC(C#N)CO | 67.0 ± 0.5 | -12.7 ± 0.5 |
| C#C.NC1=CCO1 | 79.1 ± 0.5 | 55.6 ± 0.5 |
| C=CC1=C(N)OC1 | 88.3 ± 0.5 | 10.2 ± 0.5 |

* * *

# CCC1(S)CO1.FC1CNC1=S

| product | barrier (kcal/mol) | reaction energy (kcal/mol) |
|---|---|---|
| CC[C@@]1(SC(=S)[C@H](F)CN)CO1 | 35.9 ± 0.8 | -23.2 ± 0.8 |
| CCC1(S)CO1.FC1=C([S-])[NH2+]C1 | 66.2 ± 0.9 | 32.6 ± 0.8 |

* * *

# C[C@@H]1[C@](C)(Br)CO[Si]1(C)C

| product | barrier (kcal/mol) | reaction energy (kcal/mol) |
|---|---|---|
| Br.C=C1CO[Si](C)(C)C1C | 42.0 ± 0.7 | 22.9 ± 0.7 |
| Br.CC1=CO[Si](C)(C)C1C | 43.8 ± 0.7 | 18.0 ± 0.7 |
| C[C@@H]1CO[Si](C)(C)[C@]1(C)Br | 51.0 ± 0.7 | -0.4 ± 0.7 |
| C[C@@H]1[C@H](CBr)CO[Si]1(C)C | 61.2 ± 0.7 | 3.8 ± 0.7 |
| C.CC1=C(C)[Si](C)(Br)OC1 | 86.5 ± 0.7 | -12.7 ± 0.7 |
| CCC1(Br)CO[Si](C)(C)C1 | 105.1 ± 0.8 | -1.1 ± 0.7 |

* * *

# C#CC(=O)N(C[SiH3])NCC

| product | barrier (kcal/mol) | reaction energy (kcal/mol) |
|---|---|---|
| C=C=C([O-])/[N+](C[SiH3])=N\CC | 47.5 ± 0.8 | 35.6 ± 0.7 |
| C#CC1O[SiH2]CN1NCC | 49.0 ± 0.8 | -16.7 ± 0.7 |
| C=C=C([O-])/[N+](=C/[SiH3])NCC | 51.4 ± 0.7 | 29.6 ± 0.7 |
| C=C=C1O[SiH2]CN1NCC | 58.0 ± 0.7 | -21.2 ± 0.7 |

* * *

# N=C(O)P1CCC=C1ON

| product | barrier (kcal/mol) | reaction energy (kcal/mol) |
|---|---|---|
| N=C=O.NOC1=PCCC1 | 34.9 ± 0.7 | -0.8 ± 0.7 |
| N=CO.NOC1=PCC=C1 | 51.0 ± 0.7 | 15.3 ± 0.7 |
| N=C=O.NO[C@@H]1[C@@H]2CCP12 | 72.6 ± 2.1 | 20.1 ± 0.7 |

* * *

# CCO/N=C/Br.O=C=C1CNS1

| product | barrier (kcal/mol) | reaction energy (kcal/mol) |
|---|---|---|
| CCON(CBr)C(=O)C1=CNS1 | 22.6 ± 2.2 | -44.7 ± 0.9 |